Isomers by computed energy, kcal/mol (gas phase, no zero-point energy; best shapes found; ±0.7 kcal/mol)

isomer,energy
CC(C)C1=CC=C2C=CCC21,0.0
CC(C)[C@H]1C=CC2=CC=C[C@@H]21,1.2
CC(C)[C@H]1C=C[C@@H]2C=CC=C21,4.9

isomer,energy
CC(C)(CCO)C(=S)C#N,0.0
CC1(CCO)CC(=N)C1=S,14.6
C=C(CCO)CC(N)=C=S,24.8

isomer,energy
NC1=C(F)C=NCC1,0.0
N=C1CCNC=C1F,0.1
CCN/C=C(/F)C#N,10.0
C=N/C=C(/F)C(C)=N,19.6
C=N/C=C(/F)C(=C)N,20.8
NC12CCN1C=C2F,44.3
[NH-]C1=CC[NH2+]C=C1F,61.4

isomer,energy
COC(N)(ON)C(C)=O,0.0
C=C(O)C(N)(OC)ON,12.4
CO[C@]1(ON)N[C@]1(C)O,23.2

isomer,energy
C=CC(=O)N(C)C(O)/C=C/C,0.0
C=C/C(=N\C)OC(C)CC=O,8.2
C=C=C1O[C@H](C)C[C@@H](O)N1C,27.1
C=C=C(NC)OC(C)CC=O,36.0
C=C=C(O)N(C)C(O)/C=C/C,39.4

isomer,energy
C=N[C@@H]1[C@@H](F)[C@H](N)C(=O)[C@@H]1C,0.0
C[C@@H]1[C@@H]2NCO[C@H]1C(=N)[C@@H]2F,9.0
C=N[C@H]1[C@@H](C)[C@@H](O)C(=N)[C@@H]1F,9.4
C=N[C@@H]([C@@H](C)C=O)[C@@H](F)C=N,21.0
C[C@@H]1[C@@H]2NCN=C([C@@H]1O)[C@@H]2F,26.2
C=N[C@H]([C@@H](F)C#N)[C@@H](C)[CH-][OH2+],91.1